Calculated reaction energies (electronic energies, gas phase; products apart; closed-shell steps only; from a machine-learned potential)

COC1CCNS1
→ C/[O+]=C\CCN[S-]: ΔE = 214 ± 9 kJ/mol  (ring opening)
→ C1=CSNC1.CO: ΔE = 80 ± 2 kJ/mol  (loss of methanol)
→ C=CC(OC)SN: ΔE = 61 ± 2 kJ/mol
→ C=NSC(C)OC: ΔE = 52 ± 2 kJ/mol

* * *

C=C[C@H]1CC[C@H](C)O1
→ C/C=C\CCC(C)=O: ΔE = -25 ± 1 kJ/mol

* * *

COCC[SiH](C[SiH3])CS
→ C=C.CO[SiH](C[SiH3])CS: ΔE = -27 ± 3 kJ/mol  (loss of ethylene)
→ COCC[SiH](C[SiH3])SC: ΔE = -66 ± 3 kJ/mol
→ COCCC[SiH](S)C[SiH3]: ΔE = -75 ± 3 kJ/mol
→ C=COC.[SiH3]C[SiH2]CS: ΔE = 121 ± 3 kJ/mol
→ CO[C@H]1C[Si@H](CS)C[SiH2]1.[H][H]: ΔE = 72 ± 3 kJ/mol  (loss of hydrogen)